Loss of methylamine, calculated barrier and reaction energy (gas phase, electronic energies; products apart; closed-shell steps only; machine-learned potential)

barrier, reaction energy in kJ/mol
- CCSC(CC)NC → C/C=C/SCC.CN: 303 ± 2, 76 ± 2
- C=N[C@@](CC)(CN)[C@H](C)N → C=N/C(CC)=C(/C)N.CN: 300 ± 9, 53 ± 3
- CN[C@@H](C)[C@](C)(O)CO → C=CC(C)(O)CO.CN: 313 ± 3, 81 ± 3
- C/C(CCN)=N/N → C=C(C)N=N.CN: 296 ± 9, 137 ± 2